Isomers, calculated energies in kcal/mol (electronic energies, gas phase; best shapes found; machine-learned potential)

C=CC/C=C/NC(C)=O < C=C/C=C\CNC(C)=O < CC(=O)N/C=C/C1CC1 < CC(=O)/N=C/CC1CC1 < CC(=O)/N=C\CC1CC1 < C=C(O)N/C=C/C1CC1
0.0, 0.3 ± 0.6, 5.4 ± 0.6, 12.6 ± 0.6, 13.4 ± 0.6, 31.9 ± 0.6

C=C(C)/C=C(/C)C(C)O < CC1=C[C@](C)([C@@H](C)O)C1 < C[C@H]1O[C@H]2[C@H](C)C[C@@]12C
0.0, 3.8 ± 0.4, 11.7 ± 0.4

CCOC(=O)CCO < CCOCCC(=O)O < CCOC1(O)CCO1
0.0, 1.7 ± 0.3, 26.4 ± 0.3

C[C@H]1CC[C@]2(C)N1C[BH2-][O+]2C < C=C1CCC(C)[NH+]1C[BH2-]OC < C=CC1(C)N(CC)C[BH2-][O+]1C
0.0, 9.6 ± 0.8, 24.3 ± 0.8